Calculated reaction energies (gas phase, electronic energies; products apart, ions in contact; closed-shell steps only)

Start: CC1=CCCC(C)CC1

| product | reaction energy (kcal/mol) |
|---|---|
| CC1CC[C@H]2C[C@@H]2CC1 | 19 ± 1 |


Start: CC(S)C1=C(OO)OC=NN1

| product | reaction energy (kcal/mol) |
|---|---|
| CC(S)c1[nH+]ncoc1=O.[OH-] | -11 ± 2 |
| C#N.CC(S)C(=N)C(=O)OO | -24 ± 1 |


Start: COC(=C=O)C1=COCNC1

| product | reaction energy (kcal/mol) |
|---|---|
| C=NCC(C=O)C(=C=O)OC | 8 ± 1 |
| C=O.OC#CC1=COCNC1 | 29 ± 1 |